Lowest calculated barriers found (electronic energies, gas phase; products apart; machine-learned potential)

**CC(=O)C1(F)CCOC=CS1**
1. CC1=C(F)CCOC(C=S)O1; ΔE 16.2 ± 0.8 kcal/mol; barrier 41.4 ± 0.8 kcal/mol  ([3,3] sigmatropic shift)
2. C=CC(F)(SCC=O)C(C)=O; ΔE 2.5 ± 0.8 kcal/mol; barrier 49.5 ± 0.8 kcal/mol
3. CC(=O)/C(F)=C/COCC=S; ΔE 20.4 ± 0.8 kcal/mol; barrier 57.3 ± 0.8 kcal/mol
4. C=C1O[C@H]2CS[C@]1(F)CCO2; ΔE 0.4 ± 0.8 kcal/mol; barrier 59.0 ± 0.8 kcal/mol
5. C[C@]12O[C@@]1(F)CCO[C@@H]2C=S; ΔE 14.6 ± 0.8 kcal/mol; barrier 61.8 ± 0.8 kcal/mol
6. C=CC(F)(S/C=C\O)C(C)=O; ΔE 6.6 ± 0.8 kcal/mol; barrier 70.5 ± 0.8 kcal/mol
7. C=C(O)C1(F)CCOC=CS1; ΔE 12.0 ± 0.8 kcal/mol; barrier 73.5 ± 0.8 kcal/mol  ([1,3] hydrogen shift)

**C=C=C(Br)CC=C**
1. C=CCCC#CBr; ΔE 6.7 ± 0.5 kcal/mol; barrier 38.0 ± 0.5 kcal/mol  ([3,3] sigmatropic shift)
2. C=C1CCC=C1Br; ΔE -35.4 ± 0.5 kcal/mol; barrier 66.7 ± 0.5 kcal/mol
3. BrC1=CCCC=C1; ΔE -36.5 ± 0.5 kcal/mol; barrier 83.7 ± 2.1 kcal/mol

**CC(=C=O)N1OCCCO1**
1. C/C(C=O)=N/OCCC=O; ΔE -40.8 ± 0.7 kcal/mol; barrier 24.3 ± 0.7 kcal/mol
2. C/C1=N\OCCCOC1=O; ΔE -31.7 ± 0.7 kcal/mol; barrier 27.3 ± 0.7 kcal/mol  ([1,3] shift of a group)
3. C/C1=N/OCCCOC1=O; ΔE -48.4 ± 0.7 kcal/mol; barrier 27.5 ± 0.7 kcal/mol  ([1,3] shift of a group)
4. C1COC1.CC(=C=O)N=O; ΔE 7.6 ± 0.7 kcal/mol; barrier 74.5 ± 0.7 kcal/mol
5. C[C@H]1C(=O)[C@@H]2CCON1O2; ΔE -23.3 ± 0.7 kcal/mol; barrier 76.7 ± 0.7 kcal/mol